Computed reactions, easiest found (electronic energies, gas phase; relative to separate molecules; from a machine-learned potential, ±0.8 kcal/mol)

product, reaction energy, barrier (kcal/mol)

Reactions of C=COC=C=S.S=C1CCNN1
C=CO/C=C/SSC1=NNCC1	-33	17
S=C=COCCSC1=NNCC1	-22	31

Reactions of CC1=NCNS1.OC1CC=N1
C[C@]1(O[C@H]2CC=N2)NCNS1	-4	36
C[C@]1([C@H]2CC(O)=N2)NCNS1	-26	42
CC1=NCN(/C=N\C(C)O)S1	-30	80